[2,3] sigmatropic shift: 5 computed examples (gas phase, electronic energies; from a machine-learned potential, ±0.7 kcal/mol)

barrier, reaction energy in kcal/mol
CC1SN(C)N(C#CBr)S1 | C/N=S1/C(Br)=C=NSC1C | 25.8 | +6.6
C=C(C)CS(C)=O | C=C(C)COSC | 27.6 | +4.8
CS(=O)Cc1cccs1 | C=C1SC=CC1OSC | 34.3 | +24.1
CS(=O)Cc1ccc(C(F)(F)F)cc1 | C=C1C=CC(C(F)(F)F)=CC1OSC | 42.4 | +34.9
CS(=O)Cc1ccccc1 | C=C1C=CC=CC1OSC | 43.0 | +35.7